Calculated reactions, lowest barriers found (electronic energies, gas phase; relative to separate molecules)

**C1=CCC=C1.COC(=O)OCCCO**
→ COC(=O)OCCCOC1C=CCC1: barrier 205 ± 2 kJ/mol, ΔE -53 ± 2 kJ/mol
→ O=C(OCCCO)OCC1C=CCC1: barrier 244 ± 9 kJ/mol, ΔE -90 ± 2 kJ/mol
**C1=CCC=C1.COC(=O)OCC(C)=O**
→ COC(=O)OCC(=O)CC1C=CCC1: barrier 203 ± 2 kJ/mol, ΔE -80 ± 2 kJ/mol
→ CC(=O)COC(=O)OCC1C=CCC1: barrier 247 ± 3 kJ/mol, ΔE -92 ± 2 kJ/mol
**C1=CCC=C1.COC(=O)OCBr**
→ COC(=O)OC[C@@H]1C=CC[C@@H]1Br: barrier 194 ± 4 kJ/mol, ΔE -96 ± 4 kJ/mol
→ CO[C@@H]1C=C[C@H](C(=O)OCBr)C1: barrier 214 ± 4 kJ/mol, ΔE -30 ± 4 kJ/mol
→ COC(=O)[C@@H]1C=C[C@H](OCBr)C1: barrier 225 ± 4 kJ/mol, ΔE -49 ± 4 kJ/mol
→ O=C(OCBr)OCC1C=CCC1: barrier 239 ± 4 kJ/mol, ΔE -89 ± 4 kJ/mol
→ COC(=O)OC(Br)C1CC=CC1: barrier 354 ± 4 kJ/mol, ΔE -99 ± 4 kJ/mol